Calculated reaction energies (electronic energies, gas phase; products apart; closed-shell steps only; machine-learned potential, ±0.6 kcal/mol)

reaction, reaction energy (kcal/mol)
[BH3-]C1CC/C1=[NH+]\C(C)=O -> B[C@@H]1CC[C@H]1NC(C)=O | -18.4
[BH3-]C1CC/C1=[NH+]\C(C)=O -> CC1=[NH+]C2([BH2-]O1)CCC2 | -41.8
C=C=C(C)C(=O)NS -> C=C=C(C)/C(O)=[NH+]/[S-] | 7.2
C=C=C(C)C(=O)NS -> C=C=C(C)/C(O)=N\S | 11.5
C=C=C(C)C(=O)NS -> C#C/C(C)=C(\O)NS | 21.4
C=C=C(C)C(=O)NS -> CC#CC.O=C=NS | 19.8
CC1(OC=O)NCCN1 -> CC(=O)NCCNC=O | -17.5
CC1(OC=O)NCCN1 -> C[C@@]12NCCN1[C@@H](O)O2 | 20.0
CC1(OC=O)NCCN1 -> C/C(=N/CCN)OC=O | 10.4
CC1(OC=O)NCCN1 -> C/C(=N\CCN)OC=O | 10.5
CC1(OC=O)NCCN1 -> C.O=COC1=NCCN1 | 13.2
C/C=C1\C[C@@H](C)CO[C@@H]1C -> C/C=C(/CC)CC(C)C=O | 3.5
C/C=C1\C[C@@H](C)CO[C@@H]1C -> C/C=C1\C[C@@H](C)[CH-][OH+][C@@H]1C | 82.6